Calculated reaction path (gas phase, no zero-point energy; ±0.7 kcal/mol)

C=NC1=C(C)C(NC)C1 → C=NC(=C)/C(C)=C/NC (ring opening)

Start (Å)
C 0.9 3.3 -0.3
N 0.9 2.3 -1.1
C 0.3 1.1 -0.6
C 0.1 -0.1 -1.1
C 0.4 -0.7 -2.4
C -0.6 -0.6 0.1
N -0.1 -1.8 0.7
C -0.7 -2.1 2.0
C -0.4 0.8 0.8
H 0.5 3.3 0.7
H 1.4 4.2 -0.7
H 1.0 -0.0 -3.0
H 1.1 -1.6 -2.2
H -0.5 -1.1 -2.9
H -1.7 -0.8 -0.1
H 0.9 -1.6 0.9
H -0.7 -1.3 2.7
H -1.8 -2.4 1.8
H -0.2 -2.9 2.4
H -1.3 1.4 1.0
H 0.3 0.8 1.6

Saddle point (Å), 26.6 kcal/mol above the start
C 0.7 3.5 -0.7
N 0.5 2.4 -1.2
C 0.3 1.3 -0.4
C 0.2 -0.0 -0.8
C 0.9 -0.7 -1.9
C -0.6 -0.7 0.2
N -0.3 -1.9 0.6
C -1.2 -2.5 1.6
C -0.1 1.3 1.0
H 0.7 3.6 0.4
H 0.9 4.4 -1.3
H 1.2 0.1 -2.7
H 1.9 -1.2 -1.6
H 0.3 -1.4 -2.4
H -1.6 -0.4 0.3
H 0.6 -2.2 0.7
H -1.2 -2.0 2.6
H -2.3 -2.5 1.3
H -1.0 -3.6 1.8
H -0.7 2.1 1.4
H 0.5 0.8 1.7

Product (Å), -4.9 kcal/mol from the start
C 0.8 3.4 -1.0
N 0.1 2.3 -1.2
C -0.1 1.5 -0.0
C 0.2 0.1 -0.3
C 1.3 -0.3 -1.2
C -0.6 -0.9 0.3
N -0.5 -2.2 0.1
C -1.2 -3.1 1.1
C -0.5 2.0 1.1
H 1.4 3.6 -0.1
H 0.9 4.1 -1.9
H 1.5 0.5 -1.9
H 2.2 -0.6 -0.6
H 1.0 -1.2 -1.8
H -1.5 -0.6 0.8
H 0.4 -2.5 -0.1
H -0.8 -3.0 2.1
H -2.3 -2.8 1.1
H -1.1 -4.1 0.8
H -0.8 3.0 1.2
H -0.6 1.4 2.0

Bond lengths, start to saddle to product (Å; atoms in order): C6–C9 1.58, 2.18, 2.99


CS/C(C)=C(\C=N\[SiH3])CC=N → C=C(SC)[C@@]1(/C=N/[SiH3])C[C@H]1N

Start (Å)
C -0.3 -1.4 3.4
S 0.8 -0.8 2.1
C -0.3 0.0 1.0
C -1.3 1.0 1.7
C -0.2 0.0 -0.3
C 0.8 -0.9 -0.9
N 1.2 -0.8 -2.2
Si 2.3 -1.8 -2.9
C -0.9 0.9 -1.2
C -0.3 2.3 -1.2
N -0.9 3.4 -0.9
H 0.3 -2.1 4.0
H -0.6 -0.6 4.1
H -1.2 -1.9 3.0
H -0.9 2.0 1.8
H -2.2 1.1 1.1
H -1.6 0.6 2.7
H 1.3 -1.6 -0.3
H 3.5 -1.0 -3.3
H 1.7 -2.5 -4.0
H 2.8 -2.8 -1.9
H -0.8 0.5 -2.2
H -2.0 1.0 -1.0
H 0.7 2.4 -1.5
H -1.9 3.2 -0.7

Saddle point (Å), 39.8 kcal/mol above the start
C -0.2 -1.1 3.5
S 0.7 -0.7 2.0
C -0.5 -0.0 1.0
C -1.5 0.8 1.5
C -0.4 -0.1 -0.4
C 0.7 -0.9 -1.0
N 1.1 -0.7 -2.2
Si 2.4 -1.7 -2.9
C -1.1 0.7 -1.4
C -0.3 1.9 -1.0
N -0.8 2.7 -0.0
H 0.5 -1.7 4.1
H -0.3 -0.1 4.1
H -1.1 -1.6 3.3
H -0.9 2.1 1.0
H -2.4 0.9 1.0
H -1.6 0.9 2.6
H 1.2 -1.6 -0.3
H 3.5 -0.8 -3.3
H 1.9 -2.4 -4.0
H 3.0 -2.6 -1.9
H -0.9 0.4 -2.4
H -2.2 0.9 -1.2
H 0.7 1.9 -1.2
H -1.8 2.8 -0.2

Product (Å), +9.1 kcal/mol from the start
C -0.3 -0.6 3.6
S 0.6 -0.2 2.1
C -0.7 -0.1 0.9
C -2.0 -0.2 1.2
C -0.2 0.2 -0.4
C 0.6 -0.8 -1.0
N 1.0 -0.7 -2.2
Si 2.1 -1.9 -3.0
C -1.0 1.1 -1.4
C 0.2 1.7 -0.8
N -0.0 2.8 0.2
H 0.5 -0.8 4.4
H -1.0 0.2 3.9
H -0.8 -1.6 3.5
H 0.7 2.7 0.9
H -2.8 -0.1 0.4
H -2.4 -0.4 2.2
H 0.9 -1.6 -0.4
H 3.3 -1.2 -3.4
H 1.4 -2.5 -4.1
H 2.5 -2.9 -2.0
H -1.0 0.8 -2.4
H -2.0 1.4 -1.0
H 1.1 1.8 -1.4
H -0.9 2.7 0.6

Bond lengths, start to saddle to product (Å; atoms in order): C4–H15 1.09, 1.51, 3.99; C5–C10 2.47, 2.05, 1.56; N11–H15 3.03, 1.22, 1.01